Calculated reactions, lowest barriers found (gas phase, no zero-point energy; reactants and products apart; closed-shell steps only; from a machine-learned potential)

# FC1CC[SiH2]C1

| product | barrier (kcal/mol) | reaction energy (kcal/mol) |
|---|---|---|
| C=CCC[SiH2]F | 39.2 ± 0.4 | -24.5 ± 0.4 |
| C1=C[SiH2]CC1.F | 55.4 ± 0.4 | 13.8 ± 0.4 |
| C1=CC[SiH2]C1.F | 59.0 ± 0.4 | 13.3 ± 0.4 |
| FC1C=[SiH]CC1.[H][H] | 89.3 ± 0.5 | 57.7 ± 0.4 |

# NNC#CCOCF

| product | barrier (kcal/mol) | reaction energy (kcal/mol) |
|---|---|---|
| C=C=CNN.O=CF | 44.4 ± 0.6 | -8.2 ± 0.6 |
| C=C=C(NN)OCF | 56.6 ± 0.6 | -4.5 ± 0.6 |
| N=[NH+]/[C-]=C/COCF | 62.6 ± 0.6 | 17.5 ± 0.6 |
| C=C=C=NN.OCF | 64.1 ± 0.6 | 13.8 ± 0.6 |

# C=CC1=C(C)OCC1C

| product | barrier (kcal/mol) | reaction energy (kcal/mol) |
|---|---|---|
| C=C1OCC(C)/C1=C/C | 41.3 ± 0.5 | 4.4 ± 0.4 |
| C=CC(C(C)=O)=C(C)C | 67.9 ± 0.4 | 2.4 ± 0.4 |
| C=C/C(=C/CC)C(C)=O | 79.0 ± 0.4 | 4.3 ± 0.4 |

# CCC1=NNOC1CO

| product | barrier (kcal/mol) | reaction energy (kcal/mol) |
|---|---|---|
| CCC#[N+][NH-].O=CCO | 28.8 ± 0.6 | 22.2 ± 0.6 |
| CCC(N=N)C(=O)CO | 43.0 ± 0.7 | -19.2 ± 0.6 |
| C=O.CCC1=CONN1 | 54.4 ± 0.6 | 35.1 ± 0.6 |
| CC/C(N=N)=C(/O)CO | 61.2 ± 0.6 | -16.1 ± 0.6 |
| CCC(=C\CO)/N=[NH+]/[O-] | 64.1 ± 2.1 | 17.0 ± 0.6 |
| CCc1conn1.CO | 67.6 ± 0.7 | -3.0 ± 0.6 |

# CC1C=C(C(=O)O)C1=S

| product | barrier (kcal/mol) | reaction energy (kcal/mol) |
|---|---|---|
| C/C=C/C(=C=S)C(=O)O | 25.2 ± 0.6 | -6.3 ± 0.6 |
| C/C=C\C(=C=S)C(=O)O | 29.1 ± 0.6 | -5.2 ± 0.6 |
| C[C@@]12C[C@]1(C(=O)O)C2=S | 66.6 ± 2.1 | 14.3 ± 0.7 |

# CC1COCCC1=C=N

| product | barrier (kcal/mol) | reaction energy (kcal/mol) |
|---|---|---|
| C[C@@H]1COCC[C@@]12C=N2 | 65.8 ± 0.7 | 15.8 ± 0.6 |
| C[C@@H]1COCC[C@]12C=N2 | 66.8 ± 0.7 | 16.1 ± 0.6 |
| C=CC(=C=N)C(C)CO | 80.4 ± 0.6 | 10.2 ± 0.6 |
| C=C(C)C(=C=N)CCO | 82.5 ± 0.6 | 7.6 ± 0.6 |
| C.N#CC1=CCOCC1 | 87.4 ± 0.6 | -6.0 ± 0.6 |

# C=C/N=C(/C=C)C(C)=O

| product | barrier (kcal/mol) | reaction energy (kcal/mol) |
|---|---|---|
| C=CC1=C(C)OCC=N1 | 26.1 ± 0.6 | -4.7 ± 0.6 |
| C=CC1=NC(C)OC1=C | 53.2 ± 0.7 | -12.9 ± 0.6 |
| C=CC(=C=O)/N=C\CC | 64.3 ± 0.6 | 8.1 ± 0.6 |
| C=C=C(/N=C\C)C(C)=O | 71.5 ± 2.2 | 10.5 ± 0.6 |

# CO[C@@H](C)[C@@]1(Cl)C[C@@H]1C=S

| product | barrier (kcal/mol) | reaction energy (kcal/mol) |
|---|---|---|
| CO/C(C)=C(/Cl)C/C=C/S | 44.3 ± 0.7 | -4.8 ± 0.7 |
| CO[C@@H](C)[C@H](Cl)/C=C\C=S | 57.4 ± 0.7 | -6.9 ± 0.7 |
| CO[C@@H](C)[C@@]1(Cl)C/C1=C/S | 64.2 ± 0.7 | 11.5 ± 0.7 |
| CO/C(C)=C1/CC1C=S.Cl | 68.3 ± 0.7 | 20.5 ± 0.7 |
| C=C[C@@]1(Cl)C[C@@H]1C=S.CO | 71.1 ± 0.7 | 20.3 ± 0.7 |

# CNSC[C@@](C)(Cl)[C@@H](C)F

| product | barrier (kcal/mol) | reaction energy (kcal/mol) |
|---|---|---|
| CNS/C=C(/C)C(C)F.Cl | 55.1 ± 0.7 | 17.6 ± 0.7 |
| CNS/C=C(\C)C(C)F.Cl | 55.2 ± 0.7 | 18.2 ± 0.7 |
| C=CC(C)(Cl)CSNC.F | 57.5 ± 0.7 | 17.4 ± 0.7 |

# CS[Si@@](N)(O)[C@]1(C)SC=C1N

| product | barrier (kcal/mol) | reaction energy (kcal/mol) |
|---|---|---|
| C=S.C[C@@]1([Si@H](N)O)SC=C1N | 80.8 ± 0.8 | 54.0 ± 0.8 |

# CC(Cl)B(N)O.NNC1(O)CO1

| product | barrier (kcal/mol) | reaction energy (kcal/mol) |
|---|---|---|
| CCCl.NNC1(OB(N)O)CO1 | 47.5 ± 0.8 | -21.5 ± 0.8 |

# COC(=O)C(Br)OC

| product | barrier (kcal/mol) | reaction energy (kcal/mol) |
|---|---|---|
| C=O.CO/C(O)=C\Br | 74.4 ± 0.6 | 39.0 ± 0.6 |
| CO.COC(Br)=C=O | 81.0 ± 0.6 | 57.0 ± 0.6 |
| CO[C@@H]1OCO[C@@H]1Br | 93.4 ± 0.6 | 12.6 ± 0.6 |
| C.O=C1OCOC1Br | 96.6 ± 0.6 | -1.6 ± 0.6 |
| C=O.COC(Br)[C]O | 106.4 ± 0.6 | 84.8 ± 0.6 |